Calculated reaction path (electronic energies, gas phase; from a machine-learned potential, ±0.03 eV)

CCC(NC)/C(C)=C(\O)F → CC/C=C(/C)C(=O)F.CN (loss of methylamine)

24
reactant, positions in Å
C -1.31 -1.09 1.96
C -0.43 -1.50 0.79
C -0.28 -0.40 -0.27
N 0.59 -0.92 -1.34
C 0.53 -0.13 -2.57
C 0.28 0.89 0.29
C -0.66 2.00 0.62
C 1.60 1.00 0.46
O 2.54 0.11 0.13
F 2.16 2.08 0.99
H -0.86 -0.27 2.51
H -2.30 -0.78 1.63
H -1.44 -1.92 2.65
H -0.86 -2.38 0.30
H 0.56 -1.77 1.14
H -1.27 -0.17 -0.68
H 0.32 -1.88 -1.54
H 1.12 -0.62 -3.34
H -0.49 -0.01 -2.93
H 0.95 0.85 -2.38
H -1.38 1.71 1.39
H -0.13 2.88 0.98
H -1.24 2.29 -0.26
H 2.08 -0.53 -0.47

24
transition state, 0.76 eV above the reactant
C -1.18 -1.44 2.12
C -0.33 -1.56 0.86
C -0.43 -0.29 0.04
N 0.49 -0.90 -1.50
C 0.53 0.12 -2.55
C 0.18 0.92 0.43
C -0.54 2.23 0.28
C 1.54 0.84 0.77
O 2.31 -0.10 0.64
F 2.07 2.02 1.22
H -0.80 -0.63 2.74
H -2.22 -1.22 1.87
H -1.15 -2.36 2.69
H -0.68 -2.41 0.27
H 0.71 -1.74 1.12
H -1.43 -0.16 -0.38
H 0.19 -1.80 -1.84
H 1.34 -0.04 -3.25
H -0.42 0.13 -3.08
H 0.67 1.08 -2.05
H -1.13 2.49 1.16
H 0.16 3.05 0.12
H -1.22 2.21 -0.57
H 1.40 -0.98 -1.03

24
product, -0.09 eV relative to the reactant
C -1.60 -1.70 2.20
C -0.56 -1.19 1.21
C -0.85 0.22 0.81
N 0.86 -1.55 -1.95
C 0.94 -0.34 -2.77
C 0.00 1.23 0.56
C -0.47 2.61 0.22
C 1.46 1.00 0.62
O 2.08 -0.01 0.56
F 2.13 2.17 0.75
H -1.60 -1.10 3.11
H -2.60 -1.66 1.78
H -1.40 -2.73 2.48
H -0.59 -1.80 0.30
H 0.44 -1.29 1.61
H -1.90 0.47 0.73
H 1.27 -2.32 -2.45
H 1.96 -0.03 -3.03
H 0.39 -0.49 -3.69
H 0.46 0.48 -2.24
H -0.14 3.33 0.97
H -0.07 2.94 -0.74
H -1.55 2.63 0.17
H 1.41 -1.42 -1.11

Changing bonds at start, saddle and product (Å; atoms numbered as listed): C3-N4 1.47, 1.89, 3.70; O9-H24 0.99, 2.10, 2.29; N4-H24 1.77, 1.02, 1.01